Lowest calculated barriers found (electronic energies, gas phase; products apart; closed-shell steps only)

Start: CO[C@H]1ON[C@H](F)O1
→ COC1OC=NO1.F: barrier 170 ± 2 kJ/mol; ΔE +11 ± 2 kJ/mol  (loss of hydrogen fluoride)
→ COC=O.NC(=O)F: barrier 210 ± 3 kJ/mol; ΔE -246 ± 2 kJ/mol
→ CONC(F)OC=O: barrier 301 ± 2 kJ/mol; ΔE -18 ± 2 kJ/mol
→ COC(F)NOC=O: barrier 337 ± 2 kJ/mol; ΔE -27 ± 2 kJ/mol

Start: CSC1CC1=C(C)C
→ C=C(C)/C(C)=C\SC: barrier 229 ± 9 kJ/mol; ΔE -69 ± 2 kJ/mol
→ CS/C=C/C=C(C)C: barrier 329 ± 2 kJ/mol; ΔE -81 ± 2 kJ/mol